Loss of ammonia, calculated (electronic energies, gas phase; products apart; closed-shell steps only)

(barrier, reaction energy; kcal/mol)
CCC1/C(=C(\C)O)N1N → CCC1N=C1C(C)=O.N: 25.4 ± 0.6, -18.0 ± 0.6
CC(C)(O)C(N)NCl → CC(C)(O)/C=N/Cl.N: 45.6 ± 0.6, 10.6 ± 0.6
CNC#CC(C)(C)N → CN=C=C=C(C)C.N: 49.7 ± 0.6, 11.9 ± 0.6
NCN(N)/C(=C\O)CO → N.NC/N=C(/C=O)CO: 52.8 ± 2.1, -13.0 ± 0.6
CC/C(=C\NS)CN → C=C(/C=N/S)CC.N: 66.6 ± 0.6, 4.3 ± 0.6
CC(=O)[C@](C)(N)S[C@H]1CN1 → C=C(SC1CN1)C(C)=O.N: 68.9 ± 0.7, 17.8 ± 0.7
C=CCCC(=O)C(=O)CC(N)=O → C=CCCC(=O)C(=O)C=C=O.N: 70.2 ± 0.8, 28.8 ± 0.8
CNC#CC(C)(C)N → C=C(C)C#CNC.N: 72.3 ± 0.6, 13.6 ± 0.6
CCC(N)([SiH3])C#CN → C/C=C(/[SiH3])C#CN.N: 73.0 ± 0.6, 6.6 ± 0.6
C[C@@H](F)[C@H](C)CC[C@H](C)N → C=CCC[C@@H](C)[C@@H](C)F.N: 74.9 ± 0.7, 16.8 ± 0.7
NN[C@]1(C=O)OCCC[C@@H]1N → N.NNC1(C=O)C=CCCO1: 78.3 ± 0.8, 15.2 ± 0.8
CCC(N)(F)CN → C/C=C(/F)CN.N: 87.4 ± 0.5, 27.3 ± 0.5